Isomers by computed energy, kcal/mol (gas phase, no zero-point energy; best shapes found)

C=C=C1C(=C=S)N=NC1(N)Cl < C=C1C(=S)C2=C1C(N)=NN2Cl < C=C=c1c(N)nn(Cl)c1=C=S < C=C=c1c(=N)[nH]n(Cl)c1=C=S < CC#CC(=C=S)N(Cl)N=C=N
0.0, 10.7 ± 0.8, 18.2 ± 0.8, 23.1 ± 0.8, 47.1 ± 0.8

C=C=CC(=C)[SiH3] ≈ C#C/C=C(\C)[SiH3] < C=C=CC(C)=[SiH2]
0.0, 0.0, 17.1 ± 0.4

C=C(C)/N=C1/CC1C < C/C=C\[C]N=C(C)C < CC(C)=NC1=CC1C < CC(C)(C)N=C1C=C1
0.0, 5.1 ± 0.6, 10.4 ± 0.6, 14.9 ± 0.6

C=CCC1=NC(C)NC1 < C=CCC(=C/N)/N=C/C < C=CC/C(C=N)=N/CC < C=C1CC1(CN)/N=C/C
0.0, 10.0 ± 0.6, 16.8 ± 0.6, 34.2 ± 0.6

NCCNC(=O)CCN < NCC/N=C(/O)CCN < NCCNC1(O)CCN1
0.0, 16.5 ± 0.6, 31.9 ± 0.6

CS(=O)(=O)OCC(=O)NCC(F)(F)F < CS(=O)(=O)N(CC(F)(F)F)C(=O)CO < CN(CC(F)(F)F)C(=O)COS(=O)O < C=S(=O)(O)OCC(=O)NCC(F)(F)F < CS1(=O)(O)OCC(=O)N1CC(F)(F)F
0.0, 12.1 ± 1.0, 16.5 ± 1.0, 50.1 ± 1.0, 51.2 ± 1.0